[R]C=CC=C=O: computed barriers against R (gas phase, no zero-point energy; closed-shell steps only; lowest routes found)

R = cyclopropyl: O=C=C/C=C/C1CC1 → OC#C/C=C/C1CC1

R,barrier / kcal/mol,reaction energy / kcal/mol
hydroxy,86.1 ± 0.4,28.6 ± 0.3
acetoxy,88.7 ± 0.4,30.1 ± 0.4
tert-butyl,89.5 ± 0.4,30.9 ± 0.4
cyclopropyl,89.5 ± 0.4,31.0 ± 0.3
H,90.9 ± 0.3,31.4 ± 0.2
difluoromethyl,91.2 ± 0.6,30.2 ± 0.6
dimethylphosphino,91.7 ± 0.6,31.8 ± 0.6
cyano,93.4 ± 0.6,32.0 ± 0.5